Loss of methane, calculated barrier and reaction energy (gas phase, electronic energies; products apart; closed-shell steps only; from a machine-learned potential)

barrier, reaction energy in kcal/mol
- CC(C=O)(CCl)N1CCC1 → C.O=C=C(CCl)N1CCC1: 79.6 ± 2.1, +23.8 ± 0.7
- CO[SiH2]SC → C.CO[SiH]=S: 80.2 ± 2.0, +4.6 ± 0.3
- C#CC1=NC[C@@H](Br)[C@H]1C → C.C#CC1=CC(Br)C=N1: 81.2 ± 0.6, +21.2 ± 0.6
- COC(C)(O)C(=N)NC[SiH3] → C.COC(=O)C(=N)NC[SiH3]: 82.9 ± 0.8, -3.4 ± 0.7
- CSCO[SiH3] → C.C1O[SiH2]S1: 85.9 ± 2.0, -9.5 ± 0.3
- CO[SiH2]Cl → C.O=[SiH]Cl: 87.1 ± 0.3, +19.5 ± 0.3
- CO[SiH2]c1ccc(C)cc1 → C.Cc1ccc([SiH]=O)cc1: 88.0 ± 0.7, +13.5 ± 0.7
- CO[SiH2]C(C)(C)C → C.C=C(C)[SiH2]OC: 88.4 ± 2.1, +19.4 ± 0.5
- CO[SiH2]c1ccc(N)cc1 → C.Nc1ccc([SiH]=O)cc1: 89.1 ± 0.7, +12.8 ± 0.7
- CO[SiH2]C#N → C.N#C[SiH]=O: 89.6 ± 0.4, +24.5 ± 0.4
- COc1ccc([SiH2]OCNC(C)=O)cc1 → C.COc1ccc([SiH2]OCN=C=O)cc1: 89.9 ± 1.1, +15.7 ± 1.1
- CO[SiH2]C(C)C → C.C=C[SiH2]OC: 90.6 ± 2.0, +20.2 ± 0.4
- CC(O)/N=C(\F)N(C)CCO → C.CN(CCO)/C(F)=N/C=O: 90.8 ± 0.8, +5.8 ± 0.8
- C=CCCO[SiH2]C(C)C → C.C=CCCO/[SiH]=C/C: 92.9 ± 2.1, +43.0 ± 0.6
- CC#CCO[SiH2][Si](C)(C)C → C.C=[Si](C)[SiH2]OCC#CC: 95.5 ± 0.7, +48.5 ± 0.7